Computed reactions and their energies (gas phase, no zero-point energy; reactants and products apart; ±0.6 kcal/mol)

CC(O)SCCl.COP1=[O+]OC(=O)C=1[S-]
→ COP1OOC(O)=C1SOC(C)SCCl: ΔE -1 kcal/mol

---

C/C=C(/S)CBr.C=C(C)CS
→ C[C@H](CS)C[C@H](C)C(=S)CBr: ΔE -24 kcal/mol
→ C[C@H](CS)C[C@@H](C)C(=S)CBr: ΔE -25 kcal/mol
→ CC(C(=S)CBr)C(C)(C)CS: ΔE -23 kcal/mol

---

C/C=N/C(O)(F)CC
→ C/C=N/C(=O)CC.F: ΔE 7 kcal/mol
→ CC=N.CCC(=O)F: ΔE 7 kcal/mol
→ C/C=N/C(O)=C\C.F: ΔE 21 kcal/mol
→ C=C.CC/N=C(/O)F: ΔE 27 kcal/mol
→ CC/C(F)=N\C(C)O: ΔE 6 kcal/mol
→ C=CNC(O)(F)CC: ΔE 4 kcal/mol
→ C/C=N/C(=O)F.CC: ΔE 9 kcal/mol